Calculated start, saddle point and product (gas phase, electronic energies; ±5 kJ/mol)

C=C(C)[C@@H](O)[C@@H]1CO1 → C=C(C)C(O)C(C)=O

Reactant (Å):
C 1.537 0.023 1.639
C 1.006 0.269 0.439
C 1.838 0.472 -0.792
C -0.490 0.365 0.289
O -0.883 1.650 -0.185
C -1.039 -0.616 -0.710
C -2.317 -1.275 -0.468
O -1.079 -1.968 -0.264
H 0.909 -0.133 2.506
H 2.607 -0.043 1.778
H 2.894 0.532 -0.539
H 1.546 1.385 -1.310
H 1.702 -0.354 -1.491
H -0.953 0.150 1.258
H -0.487 2.306 0.394
H -0.710 -0.480 -1.734
H -2.905 -1.631 -1.303
H -2.861 -1.041 0.438

Transition state (Å), 257 kJ/mol above it:
C 1.614 0.043 1.642
C 1.017 0.275 0.473
C 1.777 0.479 -0.802
C -0.483 0.313 0.395
O -0.965 1.440 -0.328
C -1.029 -0.927 -0.348
C -2.486 -0.922 -0.582
O -0.581 -2.106 0.084
H 1.035 -0.112 2.543
H 2.691 -0.017 1.723
H 2.849 0.430 -0.623
H 1.539 1.442 -1.252
H 1.522 -0.287 -1.536
H -0.901 0.291 1.405
H -0.656 2.231 0.119
H -0.662 -0.854 -1.405
H -2.895 -0.395 -1.431
H -3.071 -1.715 -0.134

Product (Å), at -117 kJ/mol:
C 1.675 0.349 1.750
C 1.006 0.247 0.601
C 1.675 0.101 -0.732
C -0.500 0.288 0.599
O -0.998 1.411 -0.120
C -1.081 -0.980 -0.031
C -1.989 -0.836 -1.216
O -0.792 -2.051 0.450
H 1.154 0.442 2.693
H 2.755 0.325 1.775
H 2.755 0.160 -0.634
H 1.341 0.877 -1.421
H 1.424 -0.864 -1.179
H -0.858 0.303 1.633
H -0.622 2.197 0.282
H -1.483 -0.286 -2.009
H -2.864 -0.249 -0.944
H -2.282 -1.823 -1.559

Changing bonds at start, saddle and product (Å; atoms numbered as listed): C6–H16 1.08, 1.12, 2.13; C7–O8 1.43, 2.34, 2.39; C7–H16 2.19, 2.00, 1.09